Computed reactions and barriers (gas phase, electronic energies; products apart; from a machine-learned potential, ±0.5 kcal/mol)

C/C(=[N:1]\C)[O:2][O:3][NH2:4]>>CC([NH:1]C)=[O:2].[O:3]=[NH:4]
broken O2–O3, N4–H5; formed N1–H5
Ea = 2.7 kcal/mol   ΔE = -41.8 kcal/mol